Calculated barriers (gas phase, no zero-point energy; relative to separate molecules; closed-shell steps only)

# C=C(O)[Si](O)(CC=N)OC
* CO[Si]1(O)CCNCC1=O, barrier 224 ± 3 kJ/mol
* CO[Si@@]1(O)CC=N[C@@]1(C)O, barrier 266 ± 3 kJ/mol
* C=CNC/C(O)=[Si](\O)OC, barrier 272 ± 3 kJ/mol
* CO[Si](O)(CC=N)C(C)=O, barrier 276 ± 3 kJ/mol
* C=CO.CO[Si](=O)CC=N, barrier 284 ± 3 kJ/mol
* CO[Si@@]1(O)CC=NC[C@H]1O, barrier 306 ± 3 kJ/mol
* C=C(O)[Si](O)(/C=C\N)OC, barrier 357 ± 3 kJ/mol

# CC[C@@](C)(N)[C@@H](F)OC=N
* C#N.CC[C@@](C)(N)[C@H](O)F, barrier 260 ± 3 kJ/mol
* CC.CC(=N)C(F)OC=N, barrier 436 ± 3 kJ/mol

# OC/N=N\C=S
* O/C=N\N=C/S, barrier 80 ± 2 kJ/mol
* O/C=N/N=C\S, barrier 89 ± 2 kJ/mol
* SC1N=NCO1, barrier 92 ± 2 kJ/mol
* OCN1N=CS1, barrier 131 ± 9 kJ/mol
* C=NN1SC1O, barrier 160 ± 2 kJ/mol
* O=CN/N=C\S, barrier 176 ± 2 kJ/mol
* C=N/N=C\SO, barrier 194 ± 2 kJ/mol
* O/C=N\N=C=S.[H][H], barrier 225 ± 2 kJ/mol

# C=CC(C)(NC)/C(C)=N/C
* C/C=C(C)/C(C)=N/C.C=N, barrier 234 ± 3 kJ/mol
* C=N[C@@]1(C)[C@@H](C)[C@]1(C)NC, barrier 243 ± 3 kJ/mol
* C/N=C(C)\C(C)=N\C.C=C, barrier 445 ± 3 kJ/mol

# C/N=C(/O)S.C=C=C=NSN
* CC(=C=NSN)N(C)C(O)=S, barrier 112 ± 3 kJ/mol
* C=NC(O)(S)CC=C=NSN, barrier 153 ± 3 kJ/mol

# OC1=C=C[SiH2]CC1
* O=C1C=C[SiH2]CC1, barrier 122 ± 2 kJ/mol
* OC1=C2C[SiH]2CC1, barrier 257 ± 2 kJ/mol
* C#CC(=O)CC[SiH3], barrier 290 ± 2 kJ/mol
* O=C1CC[Si@@H]2C[C@H]12, barrier 304 ± 2 kJ/mol
* CC[SiH2]C=C=C=O, barrier 350 ± 2 kJ/mol
* O[C@@H]1CC[Si@@H]2C=C12, barrier 370 ± 2 kJ/mol